Calculated barriers (electronic energies, gas phase; relative to separate molecules; ±0.04 eV)

Start: COn1nc[nH]o[nH]1.SNC1=CCN1

| product | barrier (eV) |
|---|---|
| CON1NONC(N(S)C2=CCN2)N1 | 1.78 |
| CON1NONCN1C1CN=C1NS | 1.95 |